Loss of hydrogen, calculated barrier and reaction energy (gas phase, no zero-point energy; products apart, ions in contact; closed-shell steps only; from a machine-learned potential, ±0.5 kcal/mol)

barrier, reaction energy in kcal/mol
COC(O)(CO)N[SiH3]>>COC1(O)CO[SiH2]N1.[H][H]  40  -8
[O-]/C=C/O>>O=C=C[O-].[H][H]  42  30
CC1N=NCN1>>Cc1nnc[nH]1.[H][H]  59  0
CN(P)CCO>>CN1CCOP1.[H][H]  61  4
SC1=C(Cl)C1>>S=C1C=C1Cl.[H][H]  62  25
N/C=C1/COC(=S)C1>>N=CC1=CC(=S)OC1.[H][H]  64  29
CCC/C(CC)=C(/N)Br>>C/C=C(/CCC)C(=N)Br.[H][H]  64  27
C=C(C)/C=C\[O-]>>C=C(C)C#C[O-].[H][H]  68  34
[O-]/C=C\C(F)(F)F>>[H][H].[O-]C#CC(F)(F)F  71  30
CNC[SiH2]C>>CN1C[SiH]1C.[H][H]  74  33
NCCNC=O>>NCCN=C=O.[H][H]  87  27
[O-]/C=C/O>>[H][H].[O-]C#CO  89  43